Isomers by computed energy, kJ/mol (electronic energies, gas phase; best shapes found; from a machine-learned potential, ±2 kJ/mol)

| isomer | energy |
|---|---|
| CC(=O)CB(O)O | 0 |
| C/C(O)=C\B(O)O | 45 |
| C[C@@H](O)[C@@H]1OB1O | 216 |

---

| isomer | energy |
|---|---|
| CC(=O)C1=C(C)OC1F | 0 |
| CC1=C2[C@@H](F)O[C@@]2(C)O1 | 184 |
| C[C@@]12OC=C1[C@](C)(F)O2 | 194 |

---

| isomer | energy |
|---|---|
| CS/C=C/CC#N | 0 |
| C=C(CC#N)SC | 1 |
| CSC/C=C/C#N | 5 |
| CS[C@@H]1C[C@H]1C#N | 27 |
| C[SH+]C1C[C-]1C#N | 337 |

---

| isomer | energy |
|---|---|
| N#C[C@@H]1N[C@@H]2O[C@@]1(C#N)SS2 | 0 |
| N#CC1=C(C#N)OC(SS)N1 | 2 |
| N#C/C([O-])=C(C#N)/[NH+]=C\SS | 32 |